Easiest reactions found, calculated (electronic energies, gas phase; products apart)

reaction, barrier, reaction energy (kcal/mol)
C[C@H](N)[C@@]1(N)[C@@H](F)N[C@H]1C -> C[C@H](N)[C@@]1(N)C=N[C@H]1C.F | 42.4 ± 0.7 | 18.6 ± 0.7
C=CC(C)(CF)OS -> CC1(CF)CCSO1 | 54.4 ± 2.1 | -22.1 ± 0.6
C=CC(C)(CF)OS -> C=CC(C)(F)COS | 66.5 ± 0.6 | -2.1 ± 0.6
C=C(C1=CCS1)C(C)([SiH3])OC -> C=CC(=S)C(=C)C(C)([SiH3])OC | 30.8 ± 0.8 | 3.9 ± 0.8
BrC#CC1=C=C[C@H]2CC[C@H]2S1 -> S=CCC/C=C\C#CC#CBr | 20.6 ± 0.8 | -7.8 ± 0.8
BrC#CC1=C=C[C@H]2CC[C@H]2S1 -> C#CC(=S)C#CBr.C1=CCC1 | 50.8 ± 0.8 | 35.4 ± 0.8
BrC#CC1=C=C[C@H]2CC[C@H]2S1 -> S=C1CCC1C=C=C=C=CBr | 63.5 ± 0.8 | -4.6 ± 0.8